Easiest reactions found, calculated (gas phase, no zero-point energy; products apart; closed-shell steps only)

{
 "reactant": "O=CCC(=O)OCOc1ccccc1",
 "reactions_ev": [
  {
   "product": "O=C/C=C(\\O)OCOc1ccccc1",
   "barrier": 2.77,
   "reaction_energy": 0.84,
   "error": 0.02,
   "type": "[1,3] hydrogen shift"
  }
 ]
}

---

{
 "reactant": "O=C(O)COC(=O)CC1CCC1",
 "reactions_ev": [
  {
   "product": "OC1(O)CO/C(=C/C2CCC2)O1",
   "barrier": 2.79,
   "reaction_energy": 1.39,
   "error": 0.02
  },
  {
   "product": "C=C(CC)CC(=O)OCC(=O)O",
   "barrier": 3.52,
   "reaction_energy": -0.22,
   "error": 0.09
  }
 ]
}

---

{
 "reactant": "C#CCCOC(=O)CCC#N",
 "reactions_ev": [
  {
   "product": "C#CC=C.N#CCCC(=O)O",
   "barrier": 2.23,
   "reaction_energy": 0.61,
   "error": 0.03
  },
  {
   "product": "C=C=CC(=O)CCC#N.C=O",
   "barrier": 2.74,
   "reaction_energy": 1.22,
   "error": 0.03,
   "type": "loss of formaldehyde"
  },
  {
   "product": "N#CCCC1(O)C=C=CCO1",
   "barrier": 2.96,
   "reaction_energy": 1.44,
   "error": 0.03
  },
  {
   "product": "C#CCCO/C(O)=C/CC#N",
   "barrier": 3.33,
   "reaction_energy": 1.08,
   "error": 0.03,
   "type": "[1,3] hydrogen shift"
  },
  {
   "product": "C#CCCO.N#CCC=C=O",
   "barrier": 3.4,
   "reaction_energy": 1.86,
   "error": 0.03
  },
  {
   "product": "C#CCCOC(=O)CC1C=N1",
   "barrier": 3.87,
   "reaction_energy": 1.95,
   "error": 0.09
  }
 ]
}

---

{
 "reactant": "CC(=O)COC(=O)COS(C)(=O)=O",
 "reactions_ev": [
  {
   "product": "CC1=COC(O)(COS(C)(=O)=O)O1",
   "barrier": 2.24,
   "reaction_energy": 0.7,
   "error": 0.04
  },
  {
   "product": "C=S1(=O)OCC(O)(OCC(C)=O)O1",
   "barrier": 2.68,
   "reaction_energy": 2.36,
   "error": 0.04
  },
  {
   "product": "CC(=O)CO/C(O)=C/OS(C)(=O)=O",
   "barrier": 2.95,
   "reaction_energy": 1.1,
   "error": 0.04
  },
  {
   "product": "C=S(=O)(O)OCC(=O)OCC(C)=O",
   "barrier": 3.03,
   "reaction_energy": 2.15,
   "error": 0.04,
   "type": "[1,3] hydrogen shift"
  },
  {
   "product": "CC(=O)CO/C(O)=C\\OS(C)(=O)=O",
   "barrier": 3.27,
   "reaction_energy": 1.24,
   "error": 0.04,
   "type": "[1,3] hydrogen shift"
  },
  {
   "product": "CS(=O)(=O)OCC1(O)CC(=O)CO1",
   "barrier": 3.73,
   "reaction_energy": 0.14,
   "error": 0.04
  }
 ]
}

---

{
 "reactant": "CC#CCC(=O)OCc1ccc(F)cc1",
 "reactions_ev": [
  {
   "product": "C=C1C=CC(F)=CC1OC(=O)CC#CC",
   "barrier": 2.45,
   "reaction_energy": 1.28,
   "error": 0.05,
   "type": "[3,3] sigmatropic shift"
  },
  {
   "product": "CC1=C=CC(=O)OCC12C=CC(F)=CC2",
   "barrier": 3.17,
   "reaction_energy": 1.54,
   "error": 0.05
  },
  {
   "product": "Cc1ccc(OCc2ccc(F)cc2)o1",
   "barrier": 3.34,
   "reaction_energy": -0.45,
   "error": 0.05
  }
 ]
}

---

{
 "reactant": "C#CCC(=O)OCc1ccc(N)cc1",
 "reactions_ev": [
  {
   "product": "C#CC[C@]12OCC3=C[C@H](O1)C(N)=C[C@@H]32",
   "barrier": 3.31,
   "reaction_energy": 2.77,
   "error": 0.04
  },
  {
   "product": "C#C/C=C1/OC[C@H]2C=CC(N)=C[C@@H]2O1",
   "barrier": 3.51,
   "reaction_energy": 2.05,
   "error": 0.05
  },
  {
   "product": "C#CCC(=O)OCC1=CCC(=N)C=C1",
   "barrier": 3.53,
   "reaction_energy": 1.2,
   "error": 0.04,
   "type": "hydrogen shift"
  }
 ]
}